Easiest reactions found, calculated (gas phase, electronic energies; relative to the pair in contact; products in contact; from a machine-learned potential, ±0.8 kcal/mol)

# C=[N+]([O-])[O-].FCC1C=CCC1
1. C=C1C=CCC1.C[N+](=O)[O-].[F-]; barrier 29 kcal/mol, ΔE -5 kcal/mol